Computed activation energies (electronic energies, gas phase; relative to the pair in contact; ±3 kJ/mol)

O=S(Cl)(CO)=[O:1].[O+]#C[CH3:2] → O=C=[CH2:2].O=S(Cl)(CO)=[OH+:1] (hydrogen transfer between molecules): broken C2–H3; formed O1–H3; activation energy 139 kJ/mol

C[C:3]#[O+:4].O=[S:1](Cl)(CO)=[O:2] → C[C:3](=[O:2])[O+:4]=[S:1](=O)(Cl)CO (two become one): broken S1–O2; formed S1–O4, O2–C3; activation energy 147 kJ/mol


O=S(Cl)(CCl)=[O:1].[O+]#C[CH3:2] → O=C=[CH2:2].O=S(Cl)(CCl)=[OH+:1] (hydrogen transfer between molecules): broken C2–H3; formed O1–H3; activation energy 159 kJ/mol

O=S(Cl)(CCl)=[O:1].[O+]#[C:3][CH3:2] → O=S(Cl)(CCl)=[O+:1][CH3:2].[O+]#[C-:3] (substitution at carbon): broken C2–C3; formed O1–C2; activation energy 280 kJ/mol